Partners for CSC(=O)CC(C)(C)C: lowest calculated barriers found (gas phase, no zero-point energy; reactants and products apart; closed-shell steps only; ±0.8 kcal/mol)

| partner | products | barrier (kcal/mol) | reaction energy (kcal/mol) |
|---|---|---|---|
| methanol | COC(=O)CC(C)(C)C.CS | 39.0 | -5.4 |
| hydroxylamine | CC(C)(C)CC(=O)NO.CS | 31.5 | -1.5 |
| hydrogen chloride | CSC(O)(Cl)CC(C)(C)C | 25.3 | 6.9 |
| hydrogen cyanide | CS/C=N\C(=O)CC(C)(C)C | 44.8 | -6.0 |
| nitrone | CSCN(C)OC(=O)CC(C)(C)C | 21.8 | -21.8 |
| boron trifluoride | C[S+](C(C=O)C(C)(C)C)[B-](F)(F)F | 85.5 | 8.6 |